Calculated reactions, lowest barriers found (electronic energies, gas phase; relative to the pair in contact; products in contact; closed-shell steps only; from a machine-learned potential, ±2 kJ/mol)

# C=[N+]([O-])[O-].CC(N)=O

| product | barrier (kJ/mol) | reaction energy (kJ/mol) |
|---|---|---|
| C=N[O-].CC(=O)NO | 266 | 89 |
| C=N[O-].CC1(N)OO1 | 300 | 272 |


# C=[N+]([O-])[O-].CS(=O)(=O)C#N

| product | barrier (kJ/mol) | reaction energy (kJ/mol) |
|---|---|---|
| C=S(=O)([O-])C#N.C=[N+]([O-])O | 37 | 29 |
| C=S(=O)([O-])C#N.C[N+](=O)[O-] | 53 | -22 |


# C=C[O-].N=CCO

| product | barrier (kJ/mol) | reaction energy (kJ/mol) |
|---|---|---|
| CC=O.N=CC[O-] | 59 | 47 |
| C=CO.[NH-]/C=C\O | 86 | 71 |
| N=CCC([O-])CO | 185 | -18 |
| [O-]/C=C/NCCO | 230 | 7 |


# C=C[O-].N=Cc1ccc(N)cc1

| product | barrier (kJ/mol) | reaction energy (kJ/mol) |
|---|---|---|
| C=CO.N=C1C=CC(=C[NH-])C=C1 | 5 | -1 |